Calculated relative energies of isomers, kcal/mol (electronic energies, gas phase; best shapes found; ±0.7 kcal/mol)

| isomer | energy |
|---|---|
| CC1(C)CC1C#N | 0 |
| CC(C)=CC=C=N | 18 |
| CC1(C)[C@@H]2C(=N)[C@@H]21 | 42 |
| CC1(C)C2=C(N)C21 | 64 |

| isomer | energy |
|---|---|
| CC(C)/C(N)=C/CC#CN | 0 |
| CC(C)/C(N)=C\CC#CN | 3 |
| CC(C)/C(N)=C(/N)C1=CC1 | 9 |
| CC(C)[C@@]1(N)C(N)=C2C[C@@H]21 | 36 |

| isomer | energy |
|---|---|
| C[Si](C)(C)C/C(O)=C/C(=O)Br | 0 |
| C[Si](C)(C)CC(=O)CC(=O)Br | 3 |
| C[Si](C)(C)CC(=O)/C=C(\O)Br | 7 |

| isomer | energy |
|---|---|
| CS(=O)(=O)CC(=O)/C=C\O | 0 |
| CS(=O)(=O)C/C(O)=C/C=O | 1 |
| CS(=O)(=O)/C=C(O)/C=C\O | 7 |
| CS(=O)(O)=CC(=O)/C=C\O | 34 |
| C=S1(=O)CC(O)(/C=C\O)O1 | 67 |

| isomer | energy |
|---|---|
| C=C1NCC(=N)CC(CC)N1 | 0 |
| C=C(N)CCC(=N)/N=C/CC | 2 |
| C=C(N)C/N=C(C)\N=C\CC | 7 |
| C=C(N)CNC(=C)/N=C/CC | 12 |

| isomer | energy |
|---|---|
| NO/C(C=C=O)=C/CS | 0 |
| NOC1=C=C(O)SCC1 | 18 |
| C=CC(=C=C(O)S)ON | 23 |
| NOC(=C=CO)C1CS1 | 23 |
| NO/C(C#CO)=C/CS | 33 |
| NOC1=CCSC1[C]O | 33 |